Computed reactions, easiest found (gas phase, no zero-point energy; relative to separate molecules; products apart, ions in contact; machine-learned potential)

CSC1C/C1=C\CN

| product | barrier (kcal/mol) | reaction energy (kcal/mol) | kind |
|---|---|---|---|
| CS/C=C(C)\C=C\N | 46.3 ± 2.1 | -28.8 ± 0.6 |  |
| C=S.NCCC1=CC1 | 55.6 ± 0.6 | 40.5 ± 0.6 |  |
| C=CC1=CC1SC.N | 59.2 ± 0.6 | 23.4 ± 0.6 | loss of ammonia |
| CS[C@H]1C[C@H]1[C@@H]1CN1 | 69.7 ± 0.6 | -0.4 ± 0.6 |  |

CC=C=CN(C)OC

| product | barrier (kcal/mol) | reaction energy (kcal/mol) | kind |
|---|---|---|---|
| C/C=C/C=N/C.C=O | 28.4 ± 0.7 | -41.4 ± 0.6 | loss of formaldehyde |
| C/C=C/C=N\C.C=O | 31.4 ± 0.6 | -37.8 ± 0.6 | loss of formaldehyde |
| C/C=C\C=N/C.C=O | 31.6 ± 0.7 | -36.0 ± 0.6 | loss of formaldehyde |

C#C[C@](C)(S)C[C@@H](O)F

| product | barrier (kcal/mol) | reaction energy (kcal/mol) | kind |
|---|---|---|---|
| C#CC(C)(S)CC=O.F | 46.0 ± 0.6 | 11.7 ± 0.6 | loss of hydrogen fluoride |
| CC(=C=CS)CC(O)F | 53.5 ± 0.7 | -4.1 ± 0.6 | [1,3] shift of a group |
| C#CC(C)(S)/C=C/O.F | 57.9 ± 0.6 | 18.7 ± 0.6 | loss of hydrogen fluoride |
| C=C1S[C@]1(C)C[C@@H](O)F | 59.7 ± 0.6 | -14.2 ± 0.6 |  |
| C=C1O[C@@H](F)C[C@@]1(C)S | 62.5 ± 0.6 | -27.4 ± 0.6 |  |
| C#CC(=C)CC(O)F.S | 63.5 ± 2.1 | 18.1 ± 0.6 | loss of hydrogen sulfide |
| C=C(O)F.C=C=C(C)S | 65.7 ± 0.6 | 22.4 ± 0.6 |  |

CON(C#N)C(C)Br

| product | barrier (kcal/mol) | reaction energy (kcal/mol) | kind |
|---|---|---|---|
| C=O.CC(Br)N=C=N | 33.4 ± 0.6 | -22.5 ± 0.6 | loss of formaldehyde |
| Br.C=CN(C#N)OC | 44.2 ± 0.6 | 21.9 ± 0.6 | loss of hydrogen bromide |
| C/C=N/C#N.COBr | 55.7 ± 2.1 | 9.2 ± 0.6 |  |
| C=CBr.CON=C=N | 58.3 ± 0.6 | 32.1 ± 0.6 |  |

C[SiH2]C(C)=N.O=NCC1CS1

| product | barrier (kcal/mol) | reaction energy (kcal/mol) | kind |
|---|---|---|---|
| C[SiH2][C@](C)(N)O/N=C/[C@@H]1CS1 | 16.9 ± 0.8 | -33.9 ± 0.8 | addition |
| C[SiH2][C@](C)(N)O/N=C/[C@H]1CS1 | 17.4 ± 0.8 | -33.8 ± 0.8 | addition |
| C[SiH2]C(C)=[NH2+].O=NC/C=C\[S-] | 50.5 ± 2.2 | 2.9 ± 0.8 |  |
| CC(=N)[Si@H](C)S[C@@H](C)CN=O | 59.0 ± 2.1 | -46.2 ± 0.8 |  |

C/C=C(\S)CN

| product | barrier (kcal/mol) | reaction energy (kcal/mol) | kind |
|---|---|---|---|
| CCC(=S)CN | 52.0 ± 0.4 | -1.8 ± 0.4 |  |